[4+2] cycloaddition, calculated (electronic energies, gas phase; relative to separate molecules; ±0.8 kcal/mol)

(reaction energy, barrier; kcal/mol)
O=C=C=C(S)Cl.SC1=C2CC2=CO1 → O=C=C1[C@H]2O[C@](S)(C3=C2C3)[C@]1(S)Cl: -28.7, 10.0
C=NC(=N)Cl.CC1C=C(F)N1 → C[C@H]1N[C@@]2(F)NC(Cl)=NC[C@@H]12: -56.2, 11.1
C#CC(=S)CO.N/C=C/[S+]1[BH2-]C1 → NC1C=C=C(CO)SC1[S+]1[BH2-]C1: -14.6, 22.3
C#CCF.C#CN=C → FCC1=CCN=C=C1: -41.6, 24.1
C#C/C=C(\C)F.CC1(O)C=C1F → C[C@]1(F)C=C=C[C@H]2[C@]1(F)[C@@]2(C)O: -36.0, 25.9
C#C/C=C\F.OC1=CC/1=N\P → O[C@]12C=C=C[C@H](F)[C@H]1/C2=N\P: -24.0, 31.3